Computed barriers and reaction energies (gas phase, no zero-point energy; relative to separate molecules)

reactant: O=S(=O)(Cl)[CH2:1]Cc1ccccc1.[O+](=[O:2])[O-:3]
product: O=S(=O)(Cl)[CH:1](Cc1ccccc1)[O:2]O[OH:3]
bonds: broken C1-H4; formed C1-O2, H4-O3
barrier: 129 ± 10 kJ/mol
reaction energy: -176 ± 4 kJ/mol